Computed reactions, easiest found (electronic energies, gas phase; relative to separate molecules; closed-shell steps only; from a machine-learned potential, ±3 kJ/mol)

# N=C(N)CF.NC(S)=C=C=O

| product | barrier (kJ/mol) | reaction energy (kJ/mol) | kind |
|---|---|---|---|
| N=C(S)C(=C=O)C(N)(N)CF | 17 | -82 | addition |

---

# C=C/C(Br)=C1/CC(C)=NO1

| product | barrier (kJ/mol) | reaction energy (kJ/mol) | kind |
|---|---|---|---|
| CC1=NOC2(CC=C2Br)C1 | 211 | +47 | ring closure (ring of 4) |
| C=C/C(Br)=C1/C=C(C)[N-][OH+]1 | 344 | +218 | hydrogen shift |

---

# C/C=C/C(N)P.CCC1NC1=O

| product | barrier (kJ/mol) | reaction energy (kJ/mol) | kind |
|---|---|---|---|
| C=C[C@H]([C@H](N)P)[C@]1(O)N[C@H]1CC | 147 | -77 | addition |